Calculated reactions, lowest barriers found (gas phase, electronic energies; reactants and products apart; closed-shell steps only)

{"reactant": "N=CC(=N)COC(=S)C[SiH3]", "reactions_kcal_mol": [{"product": "N=CC1=[NH+]C([S-])(C[SiH3])OC1", "barrier": 26, "reaction_energy": 22, "error": 1, "type": "ring closure (ring of 5)"}, {"product": "N=CC1(N)CO/C(=C\\[SiH3])S1", "barrier": 37, "reaction_energy": -1, "error": 1}, {"product": "C=C(C=N)NSC(=O)C[SiH3]", "barrier": 45, "reaction_energy": -4, "error": 1, "type": "[3,3] sigmatropic shift"}, {"product": "N=C/C(N)=C\\OC(=S)C[SiH3]", "barrier": 73, "reaction_energy": 2, "error": 1, "type": "[1,3] hydrogen shift"}, {"product": "N=CC(=N)/C=[O+]/C([S-])C[SiH3]", "barrier": 77, "reaction_energy": 61, "error": 2, "type": "[1,3] hydrogen shift"}]}

* * *

{"reactant": "CC(N)(F)C=N.CN1[PH]2=CC12CN", "reactions_kcal_mol": [{"product": "CC(=N)C=N.CN1PCC1(F)CN", "barrier": 33, "reaction_energy": -10, "error": 1}]}

* * *

{"reactant": "CC(=O)C(N)(N)/N=C/F", "reactions_kcal_mol": [{"product": "C[C@]1(N)O[C@@H](F)N=C1N", "barrier": 45, "reaction_energy": -20, "error": 1}, {"product": "CC(=O)C(=N)/N=C/F.N", "barrier": 50, "reaction_energy": 13, "error": 1, "type": "loss of ammonia"}, {"product": "C[C@]1(O)N[C@]1(N)/N=C/F", "barrier": 58, "reaction_energy": 19, "error": 1}, {"product": "C=C(O)C(N)(N)/N=C/F", "barrier": 75, "reaction_energy": 11, "error": 1, "type": "[1,3] hydrogen shift"}]}

* * *

{"reactant": "CN[C@H]1[C@H]2CN[C@H]21", "reactions_kcal_mol": [{"product": "C=CC(C=N)NC", "barrier": 34, "reaction_energy": -22, "error": 1}, {"product": "CNC1=CNCC1", "barrier": 49, "reaction_energy": -35, "error": 1}]}

* * *

{"reactant": "NCO/N=C/C(F)CBr", "reactions_kcal_mol": [{"product": "C=N.O/N=C/C(F)CBr", "barrier": 52, "reaction_energy": 21, "error": 1}, {"product": "C=N.O=NCC(F)CBr", "barrier": 56, "reaction_energy": 35, "error": 1}, {"product": "F.NCO/N=C/C=C/Br", "barrier": 63, "reaction_energy": 9, "error": 1, "type": "loss of hydrogen fluoride"}, {"product": "F.NCO/N=C/C=C\\Br", "barrier": 65, "reaction_energy": 9, "error": 1, "type": "loss of hydrogen fluoride"}, {"product": "Br.C=C(F)/C=N/OCN", "barrier": 70, "reaction_energy": 16, "error": 1, "type": "loss of hydrogen bromide"}]}

* * *

{"reactant": "C[C@H]1O[Si@@](C)(O)N(O)S1", "reactions_kcal_mol": [{"product": "CC1O[Si](C)(O)ON=[SH]1", "barrier": 56, "reaction_energy": 24, "error": 1}, {"product": "C=CO[Si](C)(O)N(O)S", "barrier": 59, "reaction_energy": 18, "error": 1}, {"product": "C=CSN(O)[Si](C)(O)O", "barrier": 64, "reaction_energy": 9, "error": 1}]}

* * *

{"reactant": "ClC1C2CCC3[BH-]2[NH+]31", "reactions_kcal_mol": [{"product": "C1=C[BH-]2[NH+]=CC2C1.Cl", "barrier": 44, "reaction_energy": 13, "error": 1, "type": "loss of hydrogen chloride"}, {"product": "B[C@H]1CCC=N[C@@H]1Cl", "barrier": 49, "reaction_energy": 12, "error": 1}]}

* * *

{"reactant": "CC1=CN(O)CN1", "reactions_kcal_mol": [{"product": "CC1(O)C=NCN1", "barrier": 26, "reaction_energy": -41, "error": 1, "type": "[1,3] shift of a group"}, {"product": "Cc1cnc[nH]1.O", "barrier": 27, "reaction_energy": -53, "error": 1, "type": "loss of water"}]}